Lowest calculated barriers found (gas phase, no zero-point energy; products apart; closed-shell steps only; machine-learned potential)

C[C@H]1CNC[C@H](O)O1

| product | barrier (kJ/mol) | reaction energy (kJ/mol) |
|---|---|---|
| CC(O)CNCC=O | 203 ± 2 | +44 ± 2 |
| CC1CNC=CO1.O | 307 ± 2 | +66 ± 2 |
| C=CCNCC(O)O | 307 ± 2 | +69 ± 2 |
| CC(O)CN/C=C\O | 346 ± 2 | +63 ± 2 |
| C/C=C/NCC(O)O | 349 ± 2 | +30 ± 2 |
| CNCC(C)OC=O | 378 ± 2 | -1 ± 2 |

* * *

C=C1NCCCN1C#N

| product | barrier (kJ/mol) | reaction energy (kJ/mol) |
|---|---|---|
| N#CCC1=NCCCN1 | 185 ± 3 | -81 ± 3 |
| CC1=NCCCN1C#N | 228 ± 3 | -51 ± 3 |
| C#CNCCCN=C=N | 275 ± 3 | +171 ± 3 |
| C=CCN/C(C)=N/C#N | 299 ± 3 | -19 ± 3 |
| C=C=NCCCNC#N | 312 ± 3 | +82 ± 3 |
| C=NC(=C)N(C#N)CC | 467 ± 3 | +71 ± 3 |

* * *

CCOC1=CC1S

| product | barrier (kJ/mol) | reaction energy (kJ/mol) |
|---|---|---|
| CCO[C]/C=C\S | 140 ± 2 | +11 ± 2 |
| C=C(C=S)OCC | 154 ± 2 | -150 ± 2 |
| C=C.O=C1CC1S | 194 ± 2 | +1 ± 2 |

* * *

CS/C(N)=C\O

| product | barrier (kJ/mol) | reaction energy (kJ/mol) |
|---|---|---|
| C.NC(=S)C=O | 251 ± 9 | -28 ± 2 |
| CSC(=N)CO | 259 ± 2 | -18 ± 2 |
| CC(N)(S)C=O | 268 ± 2 | -29 ± 2 |
| CSC(N)C=O | 268 ± 2 | -25 ± 2 |
| C[SH+]/C([NH-])=C\O | 280 ± 2 | +261 ± 2 |

* * *

C=C(C)N(C)/C(=C/N)NC=O

| product | barrier (kJ/mol) | reaction energy (kJ/mol) |
|---|---|---|
| CC(C)=[N+](C)C(=C/N)/N=C\[O-] | 210 ± 3 | +71 ± 3 |
| C=C(C)N(C)C(=N)C=N.C=O | 318 ± 9 | +148 ± 3 |
| C=C1COCN/C(=C\N)N1C | 334 ± 3 | +76 ± 3 |

* * *

C#CN(O)CO/N=C/C

| product | barrier (kJ/mol) | reaction energy (kJ/mol) |
|---|---|---|
| C#C/N=C/O/N=C/C.O | 212 ± 9 | -137 ± 3 |
| C/C=N/OCN=C=CO | 216 ± 9 | -180 ± 3 |
| C=C=[N+]([O-])CO/N=C/C | 239 ± 3 | +20 ± 3 |

* * *

NC(=C=CS)CO

| product | barrier (kJ/mol) | reaction energy (kJ/mol) |
|---|---|---|
| [NH3+]C(=C=C[S-])CO | 133 ± 2 | +115 ± 2 |
| NC1(/C=C\S)CO1 | 150 ± 2 | -17 ± 2 |
| N/C(=C/C=S)CO | 162 ± 2 | -101 ± 2 |
| C#CC(=N)CO.S | 176 ± 2 | +69 ± 2 |
| N=C(/C=C/S)CO | 196 ± 2 | -84 ± 2 |

* * *

C=C=C1CC1(O)C=C

| product | barrier (kJ/mol) | reaction energy (kJ/mol) |
|---|---|---|
| OC1=CCCC#CC1 | 94 ± 2 | -64 ± 2 |
| C=CC(=O)CC#CC | 108 ± 1 | -136 ± 1 |
| C=C=CCC(=O)C=C | 155 ± 9 | -124 ± 1 |
| C=C=C(O)CC#CC | 183 ± 2 | -30 ± 1 |
| C=C=C=C/C(O)=C\C | 189 ± 8 | -63 ± 1 |